Computed reactions and their energies (electronic energies, gas phase; reactants and products apart; closed-shell steps only; ±0.6 kcal/mol)

CC/[C:1](C[NH2:3])=[CH:2]/Br → CC[C:1]1([CH2:2]Br)C[NH:3]1 (rearrangement): broken N3-H4; formed C1-N3, C2-H4; energy change 6.9 kcal/mol

NC/[C:2](C[CH3:1])=[CH:3]\Br → NC[C:2]1([CH2:3]Br)C[CH2:1]1 (rearrangement): broken C1-H4; formed C1-C2, C3-H4; energy change 4.0 kcal/mol

C[CH2:1]/[C:2](CN)=[CH:3]/[Br:4] → C[CH2:1]/[CH:3]=[C:2](\CN)[Br:4] (rearrangement): broken C1-C2, C3-Br4; formed C1-C3, C2-Br4; energy change -0.6 kcal/mol

CC/[C:1](=C/Br)[CH2:2][NH2:3] → CC/[CH:1]=C/Br.[CH2:2]=[NH:3] (fragmentation): broken C1-C2, N3-H4; formed C1-H4; energy change 23.8 kcal/mol

* * *

CC[C:1]#[C:2]C(=O)C[SiH3:3] → CC/[CH:1]=[C:2]1/C(=O)C[SiH2:3]1 (rearrangement): broken Si3-H4; formed C1-H4, C2-Si3; energy change -19.5 kcal/mol

C[CH2:1]C#CC(C[SiH3])=[O:2] → C[CH:1]=C=C=C(C[SiH3])[OH:2] ([1,5] hydrogen shift): broken C1-H3; formed O2-H3; energy change 17.0 kcal/mol

CCC#CC(=[O:1])[CH2:2][SiH3] → CCC#C/C([OH:1])=[CH:2]/[SiH3] ([1,3] hydrogen shift): broken C2-H3; formed O1-H3; energy change 7.8 kcal/mol

CCC#C[C:1](=O)[CH2:2][SiH3:3] → CCC#C[CH:1]=O.[CH2:2]=[SiH2:3] (fragmentation): broken C1-C2, Si3-H4; formed C1-H4; energy change 50.3 kcal/mol

* * *

Cl/C(Br)=C\[NH2:1].F[C:3](C1NO1)=[O:2] → F[C@:3]([C@@H]1NO1)([NH:1]/C=C(\Cl)Br)[OH:2] (addition): broken N1-H4; formed N1-C3, H4-O2; energy change -9.8 kcal/mol

Cl/[C:2](Br)=C\[NH2:1].F[C:4](C1NO1)=[O:3] → F[C@:4]([C@@H]1NO1)([C@@:2](Cl)(Br)C=[NH:1])[OH:3] (addition): broken N1-H5; formed C2-C4, H5-O3; energy change -7.5 kcal/mol

* * *

N1[C:1]2=[C:2]1SOS2.PS[C:3]1=N[CH2:4]C1 → PS[C@:3]1([C@@:1]23N[C@@H:2]2SOS3)C[CH:4]=N1 (addition): broken C4-H5; formed C1-C3, C2-H5; energy change -73.5 kcal/mol

* * *

C=[C:1]=C(N)[N:2](O)[CH2:3][OH:4] → C=[CH:1]/C(N)=[N:2]/O.[CH2:3]=[O:4] (loss of formaldehyde): broken N2-C3, O4-H5; formed C1-H5; energy change -17.6 kcal/mol

C=[C:1]=C(N(O)CO)[NH2:2] → C=[CH:1]C(N(O)CO)=[NH:2] ([1,3] hydrogen shift): broken N2-H3; formed C1-H3; energy change -24.0 kcal/mol

C=C=C(N)[N:1]([OH:2])[CH2:3]O → C=C=C(N)/[N:1]=[CH:3]\O.[OH2:2] (loss of water): broken N1-O2, C3-H4; formed O2-H4; energy change -35.4 kcal/mol

NC(N(O)C[OH:3])=[C:2]=[CH2:1] → NC1=[C:2]([CH3:1])[O:3]CN1O (rearrangement): broken O3-H4; formed C1-H4, C2-O3; energy change -28.3 kcal/mol

* * *

C1C[C@@H]2[C@@H:2]([CH3:3])[N:4]2C1=[CH2:1] → C1CC([CH:2]=[CH2:3])[N:4]=C1[CH3:1] (rearrangement): broken C2-N4, C3-H5; formed C1-H5; energy change -17.3 kcal/mol

C[C@@H]1[C@H:3]2[CH2:2]CC(=[CH2:1])[N:4]12 → CC1[CH:3]=[CH:2]CC([CH3:1])=[N:4]1 (rearrangement): broken C2-H5, C3-N4; formed C1-H5; energy change -21.3 kcal/mol

C=C1CC[C@@H]2[C@@H:1]([CH3:2])[N:3]12 → C=C1CCC([CH:1]=[CH2:2])[NH:3]1 (rearrangement): broken C1-N3, C2-H4; formed N3-H4; energy change -10.2 kcal/mol

C[C@@H:2]1[C@H]2CCC(=[CH2:1])N21 → C[C-:2]1C2CCC([CH3:1])=[N+]21 ([1,4] hydrogen shift): broken C2-H3; formed C1-H3; energy change 57.0 kcal/mol